Calculated barriers (gas phase, no zero-point energy; closed-shell steps only; ±0.6 kcal/mol)

C#C/[C:1](C)=C/N=N\[CH3:2] → C#C[CH:1](C)/C=N\N=[CH2:2] ([1,5] hydrogen shift): broken C2–H3; formed C1–H3; barrier 41.9 kcal/mol

C#C/[C:1](C)=C/N=N\[CH3:2] → C#C[CH:1](C)/C=N/N=[CH2:2] ([1,5] hydrogen shift): broken C2–H3; formed C1–H3; barrier 67.8 kcal/mol

---

CC[C@@H:1]1[CH2:2][C@@:3]1(N)CSC → CC[C:1](=[CH2:2])[CH:3](N)CSC (rearrangement): broken C1–H4, C2–C3; formed C3–H4; barrier 68.5 kcal/mol

CC[C@@H:1]1[CH2:2][C@@:3]1(N)CSC → CC/[C:1]([CH3:2])=[C:3](\N)CSC (rearrangement): broken C1–H4, C2–C3; formed C2–H4; barrier 69.4 kcal/mol

CC[C@H]1C[C@:1]1([NH2:2])[CH2:3]SC → CCC1C[C:1]1=[NH:2].CS[CH3:3] (fragmentation): broken C1–C3, N2–H4; formed C3–H4; barrier 110.5 kcal/mol